[1,3] hydrogen shift, calculated barrier and reaction energy (gas phase, electronic energies; closed-shell steps only; ±3 kJ/mol)

(barrier, reaction energy; kJ/mol)
- CC(=S)/C(=C/N)N=O → C=C(S)/C(=C/N)N=O: 254, 42
- C/C=N/N=C(\CCl)NC → C/C=N/N/C(CCl)=N/C: 201, 37
- CCN(CC)OC(N)=S → CCN(CC)OC(=N)S: 174, 50
- C=C1CCC(=O)C1(S)NC → C=C1CC=C(O)C1(S)NC: 323, 48